Easiest reactions found, calculated (gas phase, no zero-point energy; products apart; closed-shell steps only; ±0.6 kcal/mol)

Reactions of O=C=NCc1ccncc1

| product | reaction energy (kcal/mol) | barrier (kcal/mol) | kind |
|---|---|---|---|
| O=C1N=C[C@@H]2C=CN=C[C@@H]12 | 36.8 | 80.4 |  |
| O=C=NCc1c[c-][nH+]cc1 | 42.9 | 88.3 | [1,2] hydrogen shift |
| O[C]/N=C\c1ccncc1 | 47.7 | 92.2 | [1,4] hydrogen shift |
| O=C=N/C=C1/C=CN=CC1 | 23.7 | 103.7 | hydrogen shift |

Reactions of CC(=O)NCN=C=O

| product | reaction energy (kcal/mol) | barrier (kcal/mol) | kind |
|---|---|---|---|
| C=NC(=O)OC(C)=N | 26.0 | 41.5 | [3,3] sigmatropic shift |
| C=C(O)NCN=C=O | 24.3 | 69.7 | [1,3] hydrogen shift |
| C.O=C=NCN=C=O | 18.9 | 89.5 | loss of methane |
| CC(=O)N1CN=C1O | 29.3 | 90.0 |  |

Reactions of N#CCCN=C=O

| product | reaction energy (kcal/mol) | barrier (kcal/mol) | kind |
|---|---|---|---|
| C=C=NC(=O)N=C | 41.6 | 58.2 | [3,3] sigmatropic shift |
| C=CC#N.N#CO | 41.1 | 63.4 |  |
| C=CC#N.N=C=O | 16.5 | 75.5 | loss of isocyanic acid |
| N#CCCOC#N | 26.8 | 91.4 | [1,3] shift of a group |
| CC(C#N)N=C=O | 2.5 | 102.6 |  |

Reactions of O=C=NCOC(F)(F)F

| product | reaction energy (kcal/mol) | barrier (kcal/mol) | kind |
|---|---|---|---|
| C=NC(=O)F.O=C(F)F | 16.1 | 50.3 |  |
| C=NC(=O)OC(F)(F)F | 8.0 | 50.5 | [1,3] shift of a group |
| O=C/N=C/OC(F)(F)F | 13.3 | 77.3 | [1,3] hydrogen shift |
| N#COCOC(F)(F)F | 26.1 | 81.2 | [1,3] shift of a group |
| C=O.O=C=NC(F)(F)F | 19.9 | 103.8 | loss of formaldehyde |
| OC1=NC1OC(F)(F)F | 41.5 | 104.6 |  |